Partners for CC/C=N/C: lowest computed barriers found (gas phase, electronic energies; relative to separate molecules; closed-shell steps only; ±0.5 kcal/mol)

hydrazoic acid: CCC(N=[N+]=[N-])NC, barrier 5 kcal/mol, ΔE -15 kcal/mol
acetic acid: CCC(NC)OC(C)=O, barrier 7 kcal/mol, ΔE -14 kcal/mol
hydroxyborane: BOC(CC)NC, barrier 29 kcal/mol, ΔE -14 kcal/mol
hydrogen cyanide: C/C=C\N(C)C=N, barrier 35 kcal/mol, ΔE -11 kcal/mol
furan: C=N[C@@H](CC)[C@H]1CC=CO1, barrier 40 kcal/mol, ΔE -6 kcal/mol
hydrazine: CCC(NC)NN, barrier 43 kcal/mol, ΔE -15 kcal/mol